Addition, calculated (gas phase, no zero-point energy; relative to separate molecules; closed-shell steps only; from a machine-learned potential)

reaction energy in kcal/mol
CBC.CC(=O)CCN=C=O>>CB(C)O/C=N/CCC(C)=O  -37.7 ± 0.8
CN=C=O.O=COO>>C=NC(=O)OCOO  +8.2 ± 0.6
C=CO.CC#CCN=C=O>>CC#C/C=N\C(=O)C(C)O  -16.1 ± 0.7
CSCN=C=O.F>>CSCNC(=O)F  -18.4 ± 0.5
C=C1CC1S.NSOC(=O)O>>C[C@@]1(NSOC(=O)O)C[C@H]1S  -33.1 ± 0.8
BC.O=C=NCc1cccs1>>CBO/C=N\Cc1cccs1  -41.4 ± 0.8
C1=CCC=C1.O=C=NCCC(=O)O>>O=C=NC[C@@H](C(=O)O)[C@H]1C=CCC1  -18.6 ± 0.9
NO.O=C=NCc1ccco1>>NOC(=O)NCc1ccco1  -24.6 ± 0.8
C=CO.COC(=O)CN=C=O>>C=COC(O)(CN=C=O)OC  +2.1 ± 0.8
CC(=O)CN=C=O.c1c[nH]cn1>>C/C(=C/N=C=O)OC1CN=CN1  +11.2 ± 0.9
C#N.O=C=NCB(O)O>>N#C/C(O)=N\CB(O)O  -3.4 ± 0.6
C=CN(C)C.O=C=NCCl>>C[C@@H]([C@@H](Cl)N=C=O)N(C)C  -23.7 ± 0.7
CC(C)(C)CN=C=O.N>>CC(C)(C)CNC(N)=O  -20.8 ± 0.6
C=CC(=C)C.O=C=NCc1ccncc1>>C=C(C)CCC(=O)/N=C/c1ccncc1  -14.9 ± 1.1
CC(C)CN=C=O.CNC>>CC(C)CN([C]O)N(C)C  +46.8 ± 0.7